Isomers by computed energy, kJ/mol (gas phase, electronic energies; best shapes found)

isomer,energy
CC/C(N)=[N+](/[S-])CC,0
CCC(=N)N(S)CC,25 ± 2
C/C=C(/N)N(S)CC,77 ± 2

---

isomer,energy
FC12CCCC1=C(S)NC2,0
C=C[C@@]1(F)CN[C@H](S)C1=C,90 ± 3
C=C[C@]12CN[C@H](S)[C@@]1(F)C2,122 ± 3
C=C/C(F)=C(/C)C(S)N=C,138 ± 3
C=C[C@@]1(F)C[NH2+][C@H]([S-])C1=C,175 ± 3
C#CC(S)NC/C(F)=C\C,227 ± 3

---

isomer,energy
CC1=NC(=O)C(S)=C1,0
CC1=NC(=O)C(=S)C1,4 ± 2
CC1=NC(=O)[C@@H]2S[C@H]12,4 ± 2
C=C1CC(=[SH+])C([O-])=N1,153 ± 9

---

isomer,energy
CNC1(OC)C=CCS1,0
C=CC(S)/C(=N\C)OC,34 ± 3
C=C[C@@H]1S[C@]1(NC)OC,61 ± 3
C=CC(=S)C(NC)OC,67 ± 3

---

isomer,energy
BC/C(CO)=N\C,0
BC/N=C(\C)CO,0
[BH3-]CC(CO)=[N+]=C,98 ± 2

---

isomer,energy
CC(=C=O)CC(N)=C=CF,0
CC(C)C(=O)C(=N)C#CF,39 ± 3
C[C@@H]1C[C@@](N)(C#CF)C1=O,72 ± 3
CC1=C(O)C(N)(C#CF)C1,123 ± 3